Loss of water: 6 computed examples (electronic energies, gas phase; products apart; closed-shell steps only; machine-learned potential)

barrier, reaction energy in kJ/mol
CCC[C@H]1[SiH2]OC[C@@H]1O>>CCCC1=CCO[SiH2]1.O  271 ± 3  +32 ± 3
O/N=C1/C/C(=N\S)C=NP1O>>N#CCC(/C=N/P=O)=N\S.O  121 ± 3  -89 ± 3
C=C(O)/C(C)=C(\O)F>>C=C=C(C)C(=O)F.O  152 ± 2  +45 ± 2
N#COC[C@H](CO)[C@@H](Cl)CCl>>C=C(COC#N)C(Cl)CCl.O  282 ± 3  +58 ± 3
ONCCF>>N=CCF.O  259 ± 2  -97 ± 1
C=CO[C@](C)(C=C)N[C@H](C)O>>C=COC(C)(C=C)/N=C/C.O  250 ± 3  +40 ± 3